Computed reactions and their energies (electronic energies, gas phase; relative to separate molecules; ±3 kJ/mol)

C=CO.O=C(O)CCC(=O)F

| product | reaction energy (kJ/mol) |
|---|---|
| O=CCC(O)(F)CCC(=O)O | -68 |
| O=CCC(O)(O)CCC(=O)F | -34 |
| CC(O)O/C(F)=C/CC(=O)O | 17 |
| O=C(O)C/C=C(\F)OCCO | 52 |